Calculated relative energies of isomers, eV (electronic energies, gas phase; best shapes found; machine-learned potential)

isomer,energy
CCC(/C=C/N)=C(C)C,0.00
C=C(C)/C(=C/CN)CC,0.24 ± 0.03
CCC(=C(C)C)C1CN1,0.79 ± 0.03
C=C(C)[C@H](CC)[C@H]1CN1,0.80 ± 0.03

isomer,energy
CP(C)CC1OCB(O)O1,0.00
CP(C)C1COCB(O)O1,0.33 ± 0.03
CP(C)/C=C\OCB(O)O,0.37 ± 0.03

isomer,energy
O=C(CCCO)OP(=O)(O)O,0.00
O=C(O)CCC[OH+]P(=O)([O-])O,0.85 ± 0.03
O=P(O)(O)O/C(O)=C/CCO,0.99 ± 0.03

isomer,energy
N=[N+]([O-])OC(=O)F,0.00
O=NNOC(=O)F,0.02 ± 0.02
N=NOOC(=O)F,0.85 ± 0.02
O=C(F)ON1NO1,1.79 ± 0.02

isomer,energy
CC(F)C=O,0.00
CO/C=C/F,1.05 ± 0.02
C=[O+][CH-]CF,2.99 ± 0.02

isomer,energy
C=C(/C=C/C)CBr,0.00
C=C(/C=C\C)CBr,0.14 ± 0.02
CC1C=C(CBr)C1,0.43 ± 0.02

isomer,energy
C/N=C/C(=O)C(=O)Br,0.00
CN1C=C(C(=O)Br)O1,2.16 ± 0.03
CN1[C]C(C(=O)Br)O1,3.40 ± 0.03

isomer,energy
CCOC1CC=C(C)O1,0.00
CCO/C=C/CC(C)=O,0.17 ± 0.02
CCO/C=C/C=C(/C)O,0.43 ± 0.02
C=C(O)C/C=C/OCC,0.64 ± 0.02

isomer,energy
O=C(O)C[C@H]1OC[C@@H]2C[C@@H]21,0.00
C=C(C)CO/C=C/C(=O)O,0.28 ± 0.02
O=C(O)/C=C/OCC1CC1,0.61 ± 0.02

isomer,energy
CO[C@H]1COC[C@@H]1S(C)(=O)=O,0.00
COCCO/C=C/S(C)(=O)=O,0.71 ± 0.03
COCC1OC1C=S(C)(=O)O,2.56 ± 0.03